Lowest calculated barriers found (gas phase, electronic energies; products apart; closed-shell steps only)

From CC(C)C(=O)C(C)CCBr
1. Br.C=CC(C)C(=O)C(C)C; barrier 2.52 ± 0.03 eV; energy change 0.95 ± 0.03 eV
2. C/C=C(/O)C(C)C.C=CBr; barrier 2.72 ± 0.03 eV; energy change 1.70 ± 0.03 eV
3. C/C(CCBr)=C(/O)C(C)C; barrier 3.09 ± 0.03 eV; energy change 0.46 ± 0.03 eV
4. C=CCCBr.CC(C)C=O; barrier 3.59 ± 0.03 eV; energy change 1.35 ± 0.03 eV
5. C=CC.CC(C=O)CCBr; barrier 3.65 ± 0.03 eV; energy change 1.30 ± 0.03 eV
6. CC(C)=C=O.CCCCBr; barrier 3.90 ± 0.03 eV; energy change 1.31 ± 0.03 eV


From C=C=C[C@@H]1C(=C=O)[C@H]1N
1. C=C=CC(C=N)C=C=O; barrier 1.36 ± 0.03 eV; energy change -0.75 ± 0.03 eV
2. C#CCC(=O)C1=CC1N; barrier 1.89 ± 0.03 eV; energy change 0.60 ± 0.03 eV
3. C=C1C=CC(N)C#CO1; barrier 1.92 ± 0.03 eV; energy change 0.77 ± 0.03 eV


From CN[C@@]1(C)CCCS[C@@H]1C
1. C=CC(C)(CCCS)NC; barrier 3.22 ± 0.03 eV; energy change 1.02 ± 0.03 eV
2. C=C(CCCSCC)NC; barrier 3.77 ± 0.03 eV; energy change 0.73 ± 0.03 eV
3. CN[C@@]1(C)C[C@H](C)S[C@@H]1C; barrier 4.08 ± 0.03 eV; energy change -0.03 ± 0.03 eV
4. CCSCCC/C(C)=N/C; barrier 4.39 ± 0.03 eV; energy change 0.57 ± 0.03 eV


From NP1CC=CN(CS)C1
1. NP1CC=C[NH+](C[S-])C1; barrier 1.56 ± 0.03 eV; energy change 1.24 ± 0.03 eV
2. NP1CCC=[N+](C[S-])C1; barrier 1.88 ± 0.03 eV; energy change 0.67 ± 0.03 eV
3. C=C/C=N/CS.C=PN; barrier 2.41 ± 0.03 eV; energy change 1.67 ± 0.03 eV
4. C=CCN(CS)CP=N; barrier 2.49 ± 0.03 eV; energy change 1.69 ± 0.03 eV
5. N.SCN1C=CC=PC1; barrier 2.64 ± 0.03 eV; energy change 1.08 ± 0.03 eV
6. C=CCN1CSP(N)C1; barrier 2.81 ± 0.09 eV; energy change -0.13 ± 0.03 eV


From F/C=C/C(S)N1OS1
1. O=S=NC(S)/C=C/F; barrier 0.97 ± 0.09 eV; energy change -2.76 ± 0.02 eV
2. O=[N+]([S-])C(S)/C=C/F; barrier 1.06 ± 0.09 eV; energy change -1.10 ± 0.02 eV
3. O=[S+]NC([S-])/C=C/F; barrier 1.55 ± 0.03 eV; energy change -1.30 ± 0.09 eV


From CC#COC#CC#N
1. C=C=C=[O+]/[C-]=C/C#N; barrier 2.48 ± 0.03 eV; energy change 1.62 ± 0.09 eV


From C/C=C1\NC(C)(N=C=O)C1=O
1. CC1=NC(=O)C(C)C(=N)C1=O; barrier 2.02 ± 0.03 eV; energy change -0.57 ± 0.03 eV
2. C=C(N=C=O)N/C(C=O)=C\C; barrier 2.52 ± 0.09 eV; energy change -0.12 ± 0.03 eV


From CCC(SC)C(=O)CN
1. C=S.CC/C=C(/O)CN; barrier 2.11 ± 0.03 eV; energy change 1.64 ± 0.03 eV
2. C=C.CS/C=C(\O)CN; barrier 2.79 ± 0.03 eV; energy change 1.46 ± 0.03 eV
3. CC[C@@H](SC)[C@@]1(O)CN1; barrier 2.87 ± 0.03 eV; energy change 0.85 ± 0.03 eV
4. CC/C(SC)=C(/O)CN; barrier 3.04 ± 0.03 eV; energy change 0.31 ± 0.03 eV
5. CCC(SC)/C(O)=C\N; barrier 3.06 ± 0.03 eV; energy change 0.44 ± 0.03 eV
6. CS[C@@H]1CC[C@@]1(O)CN; barrier 4.04 ± 0.03 eV; energy change 0.52 ± 0.03 eV
7. CSCC(C)C(=O)CN; barrier 4.25 ± 0.03 eV; energy change 0.04 ± 0.03 eV